Loss of isocyanic acid, calculated (electronic energies, gas phase; products apart; closed-shell steps only; from a machine-learned potential, ±3 kJ/mol)

barrier, reaction energy in kJ/mol
NC(=O)[C@@H]1C=C(Cl)[C@@H](CO)C1 → N=C=O.OCC1CCC=C1Cl: 364, 75
NC(=O)C1=CCC1 → C1=CCC1.N=C=O: 328, 81
NC(=O)[C@@H]1C=C(Cl)[C@@H](CO)C1 → N=C=O.OC[C@H]1CC=C[C@H]1Cl: 288, 68
CC(N)([SiH3])C(N)=O → CC(N)[SiH3].N=C=O: 399, 88
CCC(C(N)=O)=C(C)C → CCC=C(C)C.N=C=O: 294, 67
CC#CC1=CC(C(N)=O)C1 → CC#CC1=CCC1.N=C=O: 358, 73